Calculated reactions, lowest barriers found (gas phase, no zero-point energy; products apart; closed-shell steps only; ±0.6 kcal/mol)

reaction, barrier, reaction energy (kcal/mol)
CCC1(CSC)CCO1>>C=C(CC)CSC.C=O  60.6  13.1
CCC1(CSC)CCO1>>C=C.CCC(=O)CSC  65.0  3.6
CCC1(CSC)CCO1>>CCC1(CSC)[CH-]C[OH+]1  93.9  89.0
CCC1(CSC)CCO1>>CC/C(=C\CO)CSC  96.5  -4.7
CCC1(CSC)CCO1>>CC/C(=C/CO)CSC  97.5  -4.5
C=C(O)C(=C)C(N)=O>>NC(=O)C1=C(O)CC1  37.4  0.4
C=C(O)C(=C)C(N)=O>>C=C1OC(N)(O)C1=C  44.9  28.5
C=C(O)C(=C)C(N)=O>>C=C(C(C)=O)C(N)=O  58.9  -12.1
C=C(O)C(=C)C(N)=O>>CC1(C(N)=O)CC1=O  60.1  15.0
C=C(O)C(=C)C(N)=O>>C=C=C(N)O.C=C=O  61.1  60.9
C=C(O)C(=C)C(N)=O>>C=CC(=C)O.N=C=O  81.1  17.3